Calculated relative energies of isomers, kcal/mol (gas phase, no zero-point energy; best shapes found; ±0.6 kcal/mol)

| isomer | energy |
|---|---|
| CCSC(C=O)(CC)CN | 0 |
| CCSCC1(C)CNOC1 | 35 |
| CCSC1(CC)CNOC1 | 36 |

| isomer | energy |
|---|---|
| CC1=C(C)NCNC1 | 0 |
| C=NCC(C)C(C)=N | 9 |
| C=NC/C(C)=C(/C)N | 14 |
| C=N/C(C)=C(/C)CN | 18 |

| isomer | energy |
|---|---|
| C=C1CCC(F)=C1S | 0 |
| C=C=C(S)/C(F)=C/C | 32 |
| C#C/C(S)=C(/F)CC | 32 |
| C=C1S/C1=C(\F)CC | 33 |
| C=C=C(S)C1(F)CC1 | 43 |

| isomer | energy |
|---|---|
| C=C1S/C1=C/C | 0 |
| C=CC#CCS | 3 |
| CC=C=C1CS1 | 8 |
| CC=C=C=CS | 8 |
| CC#C[C-]1C[SH+]1 | 55 |